Calculated reaction energies (gas phase, electronic energies; reactants and products apart; closed-shell steps only; machine-learned potential, ±0.6 kcal/mol)

reactant: CN[C@@]1(C)CC[C@H]1N
product: C=C(NC)C(N)CC
reaction energy: -8.9 kcal/mol

reactant: CN[C@@]1(C)CC[C@H]1N
product: C=CC(C)(CN)NC
reaction energy: 1.2 kcal/mol

reactant: CN[C@@]1(C)CC[C@H]1N
product: CCC(C)(C=N)NC
reaction energy: -5.5 kcal/mol

* * *

reactant: C=CC(F)SC.CN/C=C\CF
product: CNCC(CF)C/C=C(\F)SC
reaction energy: -20.4 kcal/mol

reactant: C=CC(F)SC.CN/C=C\CF
product: C=C[C@@](F)(SC)[C@H](CCF)NC
reaction energy: -20.1 kcal/mol

reactant: C=CC(F)SC.CN/C=C\CF
product: CSC(F)CCN(C)/C=C\CF
reaction energy: -18.3 kcal/mol

reactant: C=CC(F)SC.CN/C=C\CF
product: CN/C(=C\CF)CCC(F)SC
reaction energy: -27.2 kcal/mol

* * *

reactant: BC[C@@]1(Br)C=C[C@H](C)C1
product: C[C@H]1C[C@@H]2BC[C@]2(Br)C1
reaction energy: -3.0 kcal/mol

reactant: BC[C@@]1(Br)C=C[C@H](C)C1
product: B/C=C1\C=CC(C)C1.Br
reaction energy: 10.8 kcal/mol

* * *

reactant: C=NC(C)CN
product: C/C=N/C.C=N
reaction energy: 21.0 kcal/mol

reactant: C=NC(C)CN
product: CC1CNCN1
reaction energy: -6.5 kcal/mol

reactant: C=NC(C)CN
product: C=CCN.C=N
reaction energy: 25.4 kcal/mol